Computed reactions, easiest found (gas phase, no zero-point energy; products apart, ions in contact; closed-shell steps only)

# N#CCCO[SiH2]C1CCC1

| product | reaction energy (kcal/mol) | barrier (kcal/mol) |
|---|---|---|
| C=CC#N.O[SiH2]C1CCC1 | 13.7 ± 0.7 | 64.4 ± 0.7 |
| C1CC(C2=N[SiH2]OCC2)C1 | -16.8 ± 0.7 | 84.9 ± 0.7 |
| N=C=CCO[SiH2]C1CCC1 | 27.3 ± 0.7 | 92.8 ± 0.7 |

# C=C(F)C(=C=O)OCO

| product | reaction energy (kcal/mol) | barrier (kcal/mol) |
|---|---|---|
| O=C1CC(F)=C1OCO | -10.3 ± 0.6 | 18.2 ± 0.6 |
| C=C(F)C1=C(O)OCO1 | -13.6 ± 0.6 | 43.2 ± 0.6 |
| CC(F)=C=C=O.O=CO | -16.1 ± 0.6 | 50.3 ± 0.7 |

# S=C=N[C@H]1[C@@H]2C[C@@H]21

| product | reaction energy (kcal/mol) | barrier (kcal/mol) |
|---|---|---|
| S=C/N=C\C1=CC1 | 23.6 ± 0.5 | 69.0 ± 0.5 |

# COC(=O)[SiH2]OCc1ccncc1

| product | reaction energy (kcal/mol) | barrier (kcal/mol) |
|---|---|---|
| CO[SiH2]OCc1ccncc1.[C-]#[O+] | -15.6 ± 0.9 | 28.3 ± 0.9 |
| COC(=O)[Si@@H]1OCC2=C[C@H]1N=CC2 | 45.4 ± 0.9 | 66.8 ± 0.9 |

# O[SiH2]OCCl

| product | reaction energy (kcal/mol) | barrier (kcal/mol) |
|---|---|---|
| C=O.O[SiH2]Cl | 14.8 ± 0.3 | 40.3 ± 0.4 |
| O=CCl.O[SiH3] | 43.9 ± 0.3 | 71.3 ± 0.4 |

# O=C1OCC(O[SiH2]F)S1

| product | reaction energy (kcal/mol) | barrier (kcal/mol) |
|---|---|---|
| O=CS[C@@H]1CO[Si@H](F)O1 | -21.8 ± 0.7 | 49.3 ± 0.7 |
| O=c1occs1.O[SiH2]F | 8.8 ± 0.6 | 63.2 ± 0.6 |
| F[SiH2]OC1CS1.O=C=O | 0.4 ± 0.6 | 69.4 ± 0.7 |
| O=COCC(=S)O[SiH2]F | 8.4 ± 0.6 | 76.0 ± 0.6 |
| O=C([S-])OC/C=[O+]/[SiH2]F | 68.1 ± 2.1 | 76.3 ± 2.1 |
| O=CSC(C=O)O[SiH2]F | 20.5 ± 0.6 | 85.1 ± 0.6 |

# C[C@@H](S)C[C@@H]1CO1

| product | reaction energy (kcal/mol) | barrier (kcal/mol) |
|---|---|---|
| CC(S)/C=C/CO | -10.1 ± 0.5 | 61.8 ± 0.5 |
| CC(S)/C=C\CO | -9.1 ± 0.5 | 62.8 ± 0.5 |
| CC1CCOCS1 | -22.3 ± 0.5 | 83.9 ± 0.6 |
| C.S=CCC1CO1 | 20.6 ± 0.5 | 90.3 ± 2.1 |

# COCN=C=[SH+]

| product | reaction energy (kcal/mol) | barrier (kcal/mol) |
|---|---|---|
| C=NC=[SH+].C=O | 5.3 ± 0.4 | 26.8 ± 0.4 |
| C[OH+]CN=C=S | 1.0 ± 0.4 | 29.1 ± 0.4 |
| CO/C=N/C=[SH+] | -14.4 ± 0.4 | 57.3 ± 0.4 |
| COCNC#[S+] | -6.5 ± 0.4 | 64.8 ± 0.4 |